Loss of hydrogen chloride, calculated barrier and reaction energy (gas phase, electronic energies; products apart; closed-shell steps only)

barrier, reaction energy in kJ/mol
- NCC(F)(Cl)CN → Cl.N/C=C(\F)CN: 220 ± 2, 79 ± 2
- COC(C)(C)C(Cl)C=C(C)C → C=C(C)/C=C/C(C)(C)OC.Cl: 175 ± 3, 62 ± 3
- O=C(Cl)CC(F)(Cl)Br → Cl.O=C=CC(F)(Cl)Br: 213 ± 2, 111 ± 2
- C#CN(CN(C)Cl)C(C)=S → C#CN(/C=N/C)C(C)=S.Cl: 233 ± 9, -56 ± 3
- C=CC(C)CCCl → C=CC(C)C=C.Cl: 260 ± 2, 85 ± 2
- CCC(CCl)/C(=C\F)CO → C=C(CC)/C(=C\F)CO.Cl: 246 ± 3, 67 ± 3